Calculated reactions (gas phase, electronic energies; relative to separate molecules; products apart, ions in contact; closed-shell steps only)

C[S+](C)[CH2-:3].O=[CH:1][Cl:2] → C[S+](C)[CH2:3][CH:1]=O.[Cl-:2] (substitution at carbon): broken C1–Cl2; formed C1–C3; barrier -1 ± 1 kcal/mol, ΔE = -33 ± 1 kcal/mol

C[S+](C)[CH2-:3].O=[CH:1][Cl:2] → C[S+](C)[CH3:3].[Cl-:2].[O+]#[C-:1] (loss of chloride): broken C1–Cl2, C1–H4; formed H4–C3; barrier 1 ± 1 kcal/mol, ΔE = -38 ± 1 kcal/mol

NC[C@@H]1CC[CH:1]=C[C@H:2]1[O:3][CH3:4] → NCC1CC[CH2:1]C=[CH:2]1.[O:3]=[CH2:4] (loss of formaldehyde): broken C2–O3, C4–H5; formed C1–H5; barrier 51 ± 1 kcal/mol, ΔE = 10 ± 1 kcal/mol

CO[C@@H:1]1C=C[CH2:4][CH2:3][C@H:2]1CN → CO/[CH:1]=C/C=[CH2:4].NC[CH:2]=[CH2:3] (retro-[4+2] cycloaddition): broken C1–C2, C3–C4; barrier 65 ± 1 kcal/mol, ΔE = 40 ± 1 kcal/mol

CO[C@@H]1C=CCC[C@H:1]1[CH2:2][NH2:3] → COC1C=CCC[C:1]1=[CH2:2].[NH3:3] (loss of ammonia): broken C1–H4, C2–N3; formed N3–H4; barrier 68 ± 1 kcal/mol, ΔE = 13 ± 1 kcal/mol

CO[C@@H]1C=CCC[C@H:1]1[CH2:2][NH2:3] → COC1C=CCC[CH2:1]1.[CH2:2]=[NH:3] (fragmentation): broken C1–C2, N3–H4; formed C1–H4; barrier 105 ± 1 kcal/mol, ΔE = 23 ± 1 kcal/mol

CO[C@H]1[C@H]([CH2:3]N)CC[CH:1]=[CH:2]1 → CO[C@H]1[C@H]2CC[C@@H:1]([CH2:2]1)[C@@H:3]2N (rearrangement): broken C3–H4; formed C1–C3, C2–H4; barrier 105 ± 1 kcal/mol, ΔE = -10 ± 1 kcal/mol

O[C@@H]1CC[CH:1]=[CH:2][C@@H]1NC([CH3:3])=[O:4] → O[C@@H]1CC[CH2:1][C@H:2]2[C@@H]1NC(=[CH2:3])[O:4]2 (rearrangement): broken C3–H5; formed C1–H5, C2–O4; barrier 72 ± 1 kcal/mol, ΔE = 18 ± 1 kcal/mol

CC(=O)[NH:3][C@@H:2]1[C@H](O)CCC=[CH:1]1 → CC(=O)/[N:3]=[CH:2]/C(O)CCC=[CH2:1] (rearrangement): broken C1–C2, N3–H4; formed C1–H4; barrier 81 ± 2 kcal/mol, ΔE = 29 ± 1 kcal/mol

O=[C:2]([NH:1][C@H]1C=CCC[C@H]1O)[CH3:3] → O=[C:2]=[N:1][C@H]1C=CCC[C@H]1O.[CH4:3] (loss of methane): broken N1–H4, C2–C3; formed C3–H4; barrier 90 ± 1 kcal/mol, ΔE = 18 ± 1 kcal/mol

C[C:3](NC1CC[CH:1]=C[CH2:2]1)=[O:4] → C[C@:3]1([OH:4])N[C@@H]2CC[C@H:1]1C=[CH:2]2 (rearrangement): broken C2–H5; formed C1–C3, O4–H5; barrier 63 ± 1 kcal/mol, ΔE = 16 ± 1 kcal/mol

C[C:3](NC1C[CH:1]=C[CH2:2]C1)=[O:4] → C[C@H:3]1N[C@H]2C[C@H:1](C=[CH:2]C2)[O:4]1 (rearrangement): broken C2–H5; formed C1–O4, C3–H5; barrier 64 ± 1 kcal/mol, ΔE = 22 ± 1 kcal/mol

O=[C:2]([NH:1]C1CC=CCC1)[CH3:3] → O=[C:2]=[N:1]C1CC=CCC1.[CH4:3] (loss of methane): broken N1–H4, C2–C3; formed C3–H4; barrier 86 ± 1 kcal/mol, ΔE = 15 ± 1 kcal/mol

CC(=O)[NH:3][CH:1]1CC=CC[CH2:2]1 → CC(=O)/[N:3]=[CH:1]/C/C=C\C[CH3:2] (rearrangement): broken C1–C2, N3–H4; formed C2–H4; barrier 97 ± 1 kcal/mol, ΔE = 28 ± 1 kcal/mol

CC(=O)[NH:3][CH:2]1CCC=C[CH2:1]1 → CC(=O)/[N:3]=[CH:2]/CC/C=C\[CH3:1] (rearrangement): broken C1–C2, N3–H4; formed C1–H4; barrier 97 ± 1 kcal/mol, ΔE = 27 ± 1 kcal/mol

ON[N:1]1[CH2:2][CH:3]([O:4][F:5])[C:6](=S)[O:7]1 → ON/[N:1]=[CH:2]/[CH:3]=[O:4].S=[C:6]=[O:7].[FH:5] (fragmentation): broken N1–O7, C2–H8, C3–C6, O4–F5; formed F5–H8; barrier 17 ± 1 kcal/mol, ΔE = -116 ± 1 kcal/mol

ONN1C[CH:1]([O:2][F:3])C(=S)O1 → ONN1C[C:1](=[O:2])C(=S)O1.[FH:3] (loss of hydrogen fluoride): broken C1–H4, O2–F3; formed F3–H4; barrier 35 ± 1 kcal/mol, ΔE = -76 ± 1 kcal/mol

ONN1OC(=S)[CH:2]([O:3][F:4])[CH2:1]1 → ONN1OC(=S)[CH:2]([F:4])[O:3][CH2:1]1 (rearrangement): broken C1–C2, O3–F4; formed C1–O3, C2–F4; barrier 63 ± 1 kcal/mol, ΔE = -66 ± 1 kcal/mol

O=C=C=[C:1]([Br:2])[C:3]1=C[CH2:4]1 → O=C=C=[C:1]=[C:3](C=[CH2:4])[Br:2] (rearrangement): broken C1–Br2, C3–C4; formed Br2–C3; barrier 30 ± 1 kcal/mol, ΔE = -24 ± 1 kcal/mol

O=C=C=[C:1](C1=C[CH2:3]1)[Br:2] → O=C=C=[C:1]=C1C=[CH:3]1.[BrH:2] (loss of hydrogen bromide): broken C1–Br2, C3–H4; formed Br2–H4; barrier 49 ± 1 kcal/mol, ΔE = 35 ± 1 kcal/mol

O=C=[C:1]=C(Br)C1=C[CH2:2]1 → O=C=[CH:1]C(Br)=C1C=[CH:2]1 ([1,5] hydrogen shift): broken C2–H3; formed C1–H3; barrier 55 ± 1 kcal/mol, ΔE = -5 ± 1 kcal/mol

C[C@@]12CSC(=O)[C@@:1]([SH:2])([C@@H]1O)[PH:3]2 → C[C@@]1([PH2:3])CSC(=O)[C:1](=[S:2])[C@@H]1O (rearrangement): broken C1–P3, S2–H4; formed P3–H4; barrier 49 ± 1 kcal/mol, ΔE = 10 ± 1 kcal/mol

CCCO[CH:1]=C=N[O:2][CH:3](N)[NH2:4] → CCCO[CH2:1]C#[N+][O-:2].N[CH:3]=[NH:4] (fragmentation): broken O2–C3, N4–H5; formed C1–H5; barrier 39 ± 1 kcal/mol, ΔE = 1 ± 1 kcal/mol

C[CH2:1][CH2:2][O:3]C=[C:4]=NOC(N)N → C[CH:1]=[CH2:2].NC(N)O/N=[CH:4]/C=[O:3] (loss of propene): broken C1–H5, C2–O3; formed C4–H5; barrier 43 ± 1 kcal/mol, ΔE = -15 ± 1 kcal/mol

CCCOC=C=NO[CH:1]([NH2:2])[NH2:3] → CCCOC=C=NO[CH:1]=[NH:3].[NH3:2] (loss of ammonia): broken C1–N2, N3–H4; formed N2–H4; barrier 56 ± 1 kcal/mol, ΔE = 10 ± 1 kcal/mol

FC(F)(F)[C@H]1[C@H](CC[OH:3])CC[CH:1]=[CH:2]1 → FC(F)(F)[C@H]1[C@H]2CC[C@@H:1]([CH2:2]1)[O:3]CC2 (rearrangement): broken O3–H4; formed C1–O3, C2–H4; barrier 59 ± 1 kcal/mol, ΔE = -6 ± 1 kcal/mol

OCC[C@@H:2]1[C@@H:1](C(F)(F)F)C=C[CH2:4][CH2:3]1 → FC(F)(F)/[CH:1]=C/C=[CH2:4].OCC[CH:2]=[CH2:3] (retro-[4+2] cycloaddition): broken C1–C2, C3–C4; barrier 69 ± 1 kcal/mol, ΔE = 43 ± 1 kcal/mol

FC(F)(F)[C@H]1C=CCC[C@@H]1[CH2:1][CH2:2][OH:3] → FC(F)(F)[C@H]1C=CCC[C@@H]1[CH:1]=[CH2:2].[OH2:3] (loss of water): broken C1–H4, C2–O3; formed O3–H4; barrier 72 ± 1 kcal/mol, ΔE = 12 ± 1 kcal/mol

OCC[C@H]1CCC=C[C@@H:1]1[C:2](F)(F)[F:3] → OCCC1CCC=C[C:1]1=[C:2](F)F.[FH:3] (loss of hydrogen fluoride): broken C1–H4, C2–F3; formed F3–H4; barrier 73 ± 1 kcal/mol, ΔE = 27 ± 1 kcal/mol

FC(F)(F)[C@@H]1C=CCC[C@H]1[CH2:1][CH2:2][OH:3] → FC(F)(F)[C@@H]1C=CCC[C@H]1[CH3:1].[CH2:2]=[O:3] (loss of formaldehyde): broken C1–C2, O3–H4; formed C1–H4; barrier 92 ± 1 kcal/mol, ΔE = 18 ± 1 kcal/mol

C[Si](C)(C)[C@H:1]1C=CCC[C@@H:2]1[N+:3](=O)[O-:4] → C[Si](C)(C)[C:1]1=[CH:2]CCC=C1.O=[N:3][OH:4] (fragmentation): broken C1–H5, C2–N3; formed O4–H5; barrier 46 ± 1 kcal/mol, ΔE = 18 ± 1 kcal/mol

C[Si](C)(C)[C@H]1C=CCC[C@@H:1]1[N+:2](=O)[O-:3] → C[Si](C)(C)[C@H]1C=CCC[C@@H:1]1[O:3][N:2]=O ([1,2] shift of a group): broken C1–N2; formed C1–O3; barrier 58 ± 1 kcal/mol, ΔE = 3 ± 1 kcal/mol

C[Si](C)(C)[C@H:1]1C=CCC[C@@H:2]1[N+](=O)[O-:3] → C[Si](C)(C)[CH:1]1/C=C\CC/[CH:2]=[N+](/[O-])[O:3]1 ([1,3] shift of a group): broken C1–C2; formed C1–O3; barrier 92 ± 2 kcal/mol, ΔE = 30 ± 1 kcal/mol

N#C[C:3]1=[CH:4]C1F.O=CNC(=[S:1])[SH:2] → N#C[C@H:3]1[C@@H](F)[C@@H:4]1[S:1]C(NC=O)=[S:2] (addition): broken S2–H5; formed S1–C4, H5–C3; barrier 16 ± 1 kcal/mol, ΔE = -36 ± 1 kcal/mol

FC1C(C#[N:3])=[CH:4]1.S=C(S)N[CH:2]=[O:1] → F[C@@H]1C2=C=[N:3][C@H:2](NC(=S)S)[O:1][C@H:4]21 ([4+2] cycloaddition): formed O1–C4, C2–N3; barrier 42 ± 1 kcal/mol, ΔE = 36 ± 1 kcal/mol

CC(C)[C@@H:3]1[C@H:2](CCO)C=[CH:1]C[CH2:4]1 → CC(C)/[CH:3]=[CH:4]/C[CH2:1]/C=[CH:2]\CCO (rearrangement): broken C2–C3, C4–H5; formed C1–H5; barrier 95 ± 2 kcal/mol, ΔE = 20 ± 1 kcal/mol